Computed activation energies (gas phase, no zero-point energy; ±0.3 kcal/mol)

# [OH2+]c1ccccc1

| product | barrier (kcal/mol) | kind |
|---|---|---|
| [OH+]=C1C=CC=CC1 | 45.7 | [1,3] hydrogen shift |